Isomers by computed energy, kcal/mol (electronic energies, gas phase; best shapes found; machine-learned potential)

| isomer | energy |
|---|---|
| O=C(O)CCN=C=S | 0 |
| OC1CC=NC(=S)O1 | 28 ± 1 |
| OC1(O)CC1N=C=S | 38 ± 1 |

| isomer | energy |
|---|---|
| CBOC(N)CC(=O)OC | 0 |
| BOC(C)(N)CC(=O)OC | 10 ± 1 |
| C[BH2-]OC(=[NH2+])CC(=O)OC | 18 ± 1 |

| isomer | energy |
|---|---|
| C[C@@H]1S[C@@]1(C)C1=NC=CCC1 | 0 |
| C/C(S)=C(/C)C1=NC=CCC1 | 4 ± 1 |
| C=C(C1=NC=CCC1)C(C)S | 6 ± 1 |
| C/C(=C1\CCC=C=N1)C(C)S | 43 ± 1 |
| C[C@@H]1C2=[N+]([C-]=CCC2)S[C@@H]1C | 52 ± 1 |
| C[C@@H](S)[C@]1(C)C2=N[C][C@H]1CC2 | 86 ± 1 |

| isomer | energy |
|---|---|
| CPNC(=O)/N=C(\C)N | 0 |
| CPNC1=NC(N)CO1 | 20 ± 1 |
| CP/N=C1/NC(N)CO1 | 24 ± 1 |
| CPNC(=N)OCC=N | 35 ± 1 |
| CO/C(=N\C=N)NPC | 38 ± 1 |
| CPN=C=NC(N)CO | 40 ± 1 |

| isomer | energy |
|---|---|
| O[C@H]1C[C@@H](CCl)O[C@H]1S | 0 |
| C[C@@H](CCl)O[C@@H](S)C=O | 12 ± 1 |
| C[C@@H](CCl)O[C@H]1S[C@H]1O | 14 ± 1 |

| isomer | energy |
|---|---|
| S=C=NCc1ccncc1 | 0 |
| S=C=N/C=C1/C=CN=CC1 | 23 ± 1 |
| S=C1N=C[C@@H]2C=CN=C[C@H]12 | 28 ± 1 |
| C=C1C=CN=CC1SC#N | 32 ± 1 |
| S=C=N[C@H]1[C@@H]2C=CN=C[C@@H]21 | 35 ± 1 |
| S=C1N=C[C@@H]2C=CN=C[C@@H]12 | 39 ± 1 |
| [S+]#CNC=C1C=C[N-]C=C1 | 54 ± 2 |
| C1=N[C@@H]2C=C3CN=C(S2)[C@@H]13 | 77 ± 1 |